Calculated start, saddle point and product (gas phase, electronic energies; machine-learned potential, ±2 kJ/mol)

CON(C)/N=C(/C)O → C/N=N/C(C)=O.CO (loss of methanol)

18
reactant, positions in Å
C 0.2 -1.8 -1.0
O -0.8 -1.5 -0.1
N -0.3 -0.6 1.0
C 0.7 -1.2 1.8
N 0.2 0.6 0.5
C -0.6 1.3 -0.3
C -0.2 2.6 -0.7
O -1.8 0.9 -0.8
H -0.3 -2.3 -1.8
H 0.7 -0.9 -1.4
H 1.0 -2.4 -0.6
H 0.9 -0.6 2.7
H 0.3 -2.2 2.1
H 1.6 -1.3 1.2
H -1.0 3.3 -0.5
H 0.7 3.0 -0.3
H -0.1 2.6 -1.8
H -1.8 -0.1 -0.5

18
transition state, 56 kJ/mol above the reactant
C 0.1 -1.8 -1.0
O -0.9 -1.5 -0.1
N -0.3 -0.3 1.2
C 0.8 -1.1 1.8
N 0.2 0.7 0.6
C -0.6 1.3 -0.3
C -0.3 2.7 -0.8
O -1.6 0.6 -0.8
H -0.3 -2.0 -2.0
H 0.8 -1.0 -1.1
H 0.7 -2.7 -0.7
H 1.1 -0.6 2.7
H 0.3 -2.1 2.1
H 1.6 -1.3 1.2
H -1.1 3.3 -0.5
H 0.6 3.0 -0.3
H -0.2 2.7 -1.9
H -1.4 -0.5 -0.5

18
product, -77 kJ/mol relative to the reactant
C -0.1 -2.4 -1.2
O -1.1 -2.1 -0.2
N 0.0 0.2 1.3
C 1.0 -0.6 2.0
N 0.5 0.7 0.3
C -0.5 1.4 -0.5
C -0.3 2.8 -0.7
O -1.4 0.7 -1.0
H -0.6 -2.4 -2.2
H 0.7 -1.6 -1.2
H 0.3 -3.4 -1.0
H 1.0 -0.2 3.1
H 0.6 -1.6 2.1
H 2.0 -0.6 1.6
H -1.2 3.4 -0.4
H 0.5 3.2 -0.1
H -0.2 3.0 -1.8
H -1.4 -1.3 -0.4

Bond lengths, start to saddle to product (Å; atoms in order): O2–N3 1.45, 1.83, 3.03; O8–H18 0.97, 1.20, 2.11; O2–H18 1.81, 1.21, 0.96